Dissociation, calculated reaction energy (gas phase, electronic energies; products in contact; machine-learned potential)

reaction energy in kcal/mol
OC[OH+]CF>>C=[OH+].OCF  -4.1 ± 0.3
CC([O-])(C#N)CC=O>>CC(=O)CC=O.[C-]#N  -3.9 ± 0.6
C[SiH2]ON=C=NC1=NS1>>C[SiH2][O-].N#C/N=C1N=[S+]\1  21.9 ± 2.1
C[C@]1(ON)CC[C@H]1ONN=O>>C[C@]1(ON)CC[C@H]1[O-].N=[N+]=O  30.9 ± 2.1